Calculated relative energies of isomers, kJ/mol (gas phase, electronic energies; best shapes found)

C#C[C@@H]1SC[SiH2]C(=O)[C@@H]1S < C=C=CC(S)C(=O)[SiH2]C=S < C#CCSC[SiH2]C(=O)C=S < C#CC(C=S)SC[SiH2]C=O
0, 82 ± 3, 84 ± 3, 121 ± 3

C1C[C@@H]2CC[C@@H]2C1 < C1C[C@H]2C[C@@H](C1)C2 < C[C@@H]1C[C@H]2C[C@@H]1C2 < C=C/C=C/CCC < C=C/C=C\CCC < C=CCC(=C)CC < C=CCC1CCC1 < C[C@@H]1C[C@H]2CC[C@H]21 < C[C@@H]1C[C@@H]2CC[C@@H]21 < CC1CC12CCC2
0, 9 ± 1, 27 ± 1, 37 ± 1, 41 ± 1, 52 ± 1, 76 ± 1, 94 ± 1, 96 ± 1, 99 ± 1